Substituent effects on [R][SiH2]Cl with phosphine, computed (gas phase, no zero-point energy; reactants and products apart; closed-shell steps only; lowest routes found; machine-learned potential, ±0.4 kcal/mol)

R = oxiranyl: Cl[SiH2]C1CO1.P → P[Si@@H](Cl)[C@H]1CO1.[H][H]

R,barrier relative to R = H / kcal/mol,reaction energy / kcal/mol
silyl,-8.5,-2.2
methoxy,-4.3,-0.9
fluoro,-5.1,-0.9
H,0.0,-1.3
dimethylphosphino,-3.3,-2.1
bromo,-5.0,-1.7
dihydroxyboryl,2.5,-2.2
oxiranyl,-2.1,-1.9
isopropenyl,-1.9,-1.8
(R = H: 61.2 kcal/mol)